Substitution at oxygen: 6 computed examples (electronic energies, gas phase; relative to the pair in contact; products in contact; ±2 kJ/mol)

(barrier, reaction energy; kJ/mol)
C/C=C\C#N.O=[N+]=O → C/C=C\C#[N+][O-].N#[O+]: 48, -65
C/C=C\CO.O=[N+]=O → C/C=C\C[OH+][O-].N#[O+]: 133, +109
C=C/C=C/C(=O)O.CC#[O+] → C=C/C=C/C#[O+].CC(=O)O: 14, -74
C/C=C\CO.O=[N+]=O → O=[N+]([O-])O.[CH2+]/C=C\C: 34, +2
C=C(C)C(=O)O.O=[N+]=O → C=C(C)C#[O+].O=NOO: 188, +156
C/C=C/CC(=O)O.CC#[O+] → C/C=C/CC#[O+].CC(=O)O: 21, -72